Calculated reactions (gas phase, no zero-point energy; relative to separate molecules; closed-shell steps only)

{
  "reactant": "CN=[N+]=[N-].CS(=O)(=O)OCO",
  "reactions_kcal_mol": [
    {
      "product": "CN=[N+]=NC.O=S([O-])OCO",
      "barrier": 88.6,
      "error": 2.1,
      "type": "substitution at carbon"
    },
    {
      "product": "CN=O.CS(=O)OCO.N#N",
      "barrier": 90.9,
      "error": 0.8,
      "type": "loss of nitrogen"
    }
  ]
}